Computed reactions and their energies (electronic energies, gas phase; reactants and products apart; ±3 kJ/mol)

From C[C@]1(O)[C@@]2(C)C=N[C@@]12F

| product | reaction energy (kJ/mol) | kind |
|---|---|---|
| CC(=O)C1(F)NC=C1C | -127 |  |
| CC1=CN=C(F)C1(C)O | -205 | ring opening |
| C/C(O)=C(C)/C=N/[C]F | -19 |  |

---

From C=C=C(C)C1=C(C)NC1=O

| product | reaction energy (kJ/mol) | kind |
|---|---|---|
| C=C=C(C)C(=C=O)C(C)=N | -12 | ring opening |
| C=C=C(C)C#CC.N=C=O | 52 | retro-[2+2] cycloaddition |
| C#CC(C)=C=C(C)NC=O | 31 |  |
| C=C=C(C)C1=C(C)N=C1O | 129 | [1,3] hydrogen shift |
| C=C=C(C)[C@]12C(=O)N1[C@@H]2C | 98 |  |

---

From CN1CNC2=CC2C1

| product | reaction energy (kJ/mol) | kind |
|---|---|---|
| CN1CC=C[C]NC1 | -30 | ring opening |
| C=NC1=CC1CNC | 24 |  |
| CN1C=CC[C]NC1 | -36 |  |
| CN1CC=CC=NC1 | -176 |  |
| CN1CCC=C=NC1 | -82 |  |

---

From CC(=S)C#CCl.Cc1nsc(=O)o1

| product | reaction energy (kJ/mol) | kind |
|---|---|---|
| CC1=C=C(Cl)OC2(OC(C)=NS2)S1 | 45 | [4+2] cycloaddition |
| C=C(C#CCl)SC1(O)OC(C)=NS1 | 45 | addition |
| C=C1OC(=O)SN1SC(C)C#CCl | 71 | addition |
| CC1=C=C(Cl)C2(OS1)OC(C)=NS2 | 68 | [4+2] cycloaddition |
| C=C(C#CCl)SN1SC(=O)OC1C | 52 | addition |
| CC(S)=C=C(Cl)Cc1nsc(=O)o1 | -111 | addition |